Computed reactions, easiest found (gas phase, no zero-point energy; products apart; machine-learned potential, ±0.6 kcal/mol)

From CC(O)(CCl)/N=C\Cl

| product | barrier (kcal/mol) | reaction energy (kcal/mol) |
|---|---|---|
| Cl.[C-]#[N+]C(C)(O)CCl | 38 | 18 |

From CC1(C)[C@](N)(O)[C@@]1(N)OC#N

| product | barrier (kcal/mol) | reaction energy (kcal/mol) |
|---|---|---|
| CC(C)=C(N)C(=N)O.N#CO | 21 | -5 |
| C[C@@]12CC(=N)O[C@]1(N)[C@@]2(N)O | 87 | -20 |

From C=C1CC(C)(Cl)CN1

| product | barrier (kcal/mol) | reaction energy (kcal/mol) |
|---|---|---|
| C=C1C=C(C)CN1.Cl | 51 | 14 |
| C=C1CC(C)=CN1.Cl | 52 | 16 |
| C=C1CNC(=C)C1.Cl | 52 | 22 |
| C=C1C[C@H](C)[C@H](Cl)N1 | 59 | -4 |
| CC1=NCC(C)(Cl)C1 | 64 | -9 |
| C=C1CC(CCl)CN1 | 71 | 3 |